Isomers by computed energy, kJ/mol (gas phase, no zero-point energy; best shapes found; machine-learned potential)

C=C[C@]1(C#N)C[C@@H]1Br  0
C=C=C(C#N)CCBr  12 ± 2
C=CC(=C=N)/C=C/Br  63 ± 2

N=C(N)C(O)CO  0
NC(N)(C=O)CO  37 ± 2
N[C@]1(CO)N[C@H]1O  101 ± 2

O=C(O)NB(O)O  0
N=C(O)OB(O)O  63 ± 2
OB(O)N=C(O)O  97 ± 2

O=C(O)Nc1ccc(C(F)(F)F)cc1  0
OC(O)=Nc1ccc(C(F)(F)F)cc1  77 ± 4
O=C(O)/N=C1/C=CC(C(F)(F)F)=CC1  139 ± 4

O=CN(C(=O)O)c1ccco1  0
O=C1OC(O)N1c1ccco1  84 ± 3
C=C=CC(=O)N(C=O)C(=O)O  107 ± 3
O=CO/C=C\C=C=NC(=O)O  147 ± 3

O=C(O)NCF  0
OC(O)=NCF  81 ± 2
N=C(O)OCF  102 ± 2